[1,4] hydrogen shift, calculated reaction energy and barrier (gas phase, no zero-point energy; closed-shell steps only)

(reaction energy, barrier; eV)
C/C(Cl)=C(\O)C#N → C/C(Cl)=C(\[O-])C#[NH+]: 1.90 ± 0.02, 3.40 ± 0.02
C=NC(CC)SN=C=N → C=NC(CC)=S=NC=N: 0.77 ± 0.03, 2.17 ± 0.03
C=C1OCCC(SC)=C1O → C/[S+]=C1/CCOC(C)=C1[O-]: 0.84 ± 0.03, 2.03 ± 0.03
C=C1C=CN(C)C1 → C=C1CC=[N+]([CH2-])C1: 1.43 ± 0.02, 3.49 ± 0.02
[SiH3]N1NC=NNC1=C=S → [SiH3]N1NC=NN=C1[C]S: 1.34 ± 0.03, 1.72 ± 0.03
C=C/C(C)=C1\N[SiH2]C1F → C=C[C@@H](C)C1=[NH+][SiH-][C@@H]1F: 1.18 ± 0.03, 2.61 ± 0.03
CC1=C=NC[C@@H](S)[C@@H]1O → C[C@@H]1C#[N+]C[C@@H]([S-])[C@@H]1O: 0.73 ± 0.09, 1.12 ± 0.03
CC(C)C1=C([C]N)C1 → CC(C)C1CC1=C=N: -1.58 ± 0.02, 1.96 ± 0.03
C[SiH2]N(O)/C=C1\CC1O → C[SiH2]/[N+]([O-])=C/[C@@H]1C[C@H]1O: -0.65 ± 0.03, 0.94 ± 0.03
OC1(F)CNC1=S → [O-]C1(F)C[NH+]=C1S: 1.49 ± 0.02, 1.65 ± 0.02